Calculated reactions, lowest barriers found (electronic energies, gas phase; relative to the pair in contact; products in contact; machine-learned potential, ±0.7 kcal/mol)

reaction, reaction energy, barrier (kcal/mol)
C=[O+]C.CC(=O)OCOC(F)(F)F>>C=[O+]C(C)=O.COCOC(F)(F)F,18,20
C=[O+]C.CC(=O)OCOC(F)(F)F>>C=O.CO/C(C)=[O+]\COC(F)(F)F,4,54
C=[O+]C.CC(=O)OCOC(F)(F)F>>C=O.CC(=O)[O+](C)COC(F)(F)F,18,65
C=[O+]C.COC(=O)COC(F)(F)F>>C=O.COC(=O)C[O+](C)C(F)(F)F,23,30
C=[O+]C.COC(=O)COC(F)(F)F>>C=O.CF.COC(=O)C[O+]=C(F)F,35,40
C=[O+]C.COC(=O)COC(F)(F)F>>C=O.CO/C(COC(F)(F)F)=[O+]\C,2,50
C=[O+]C.COC(=O)COC(F)(F)F>>C.C/[O+]=C(\O)COC(F)(F)F.[C-]#[O+],-17,73
CC#[O+].COC(=O)COC(C)=O>>C/[O+]=C(/COC(C)=O)OC(C)=O,-2,0
C=C[O-].CSCOC(C)=O>>C=C([O-])OCSC.C=CO,7,12
C=C[O-].CSCOC(C)=O>>CC(=O)OCCC=O.C[S-],-9,37
C=C[O-].CSCOC(C)=O>>C=COC.CC(=O)OC[S-],3,64
C=C[O-].CSCOC(C)=O>>C=COCOC(C)=O.C[S-],6,67
COC(=O)CN.[NH4+]>>COC(=O)C[NH3+].N,1,3
C=[NH2+].COC(=O)CC(N)=O>>C=N.COC(=O)CC(=[NH2+])O,6,7
C=[NH2+].COC(=O)CC(N)=O>>C=C(O)[NH2+]CNC(=O)OC,19,61